[1,6] hydrogen shift, calculated (gas phase, no zero-point energy; closed-shell steps only; machine-learned potential)

(barrier, reaction energy; kcal/mol)
- CCC(=C=NS)C#CO → CCC(=C=[NH+]S)C#C[O-]: 44.0 ± 0.6, 6.2 ± 0.6
- O=C(C(=S)Cl)C1=NCSS1 → [O-]/C(C(=[SH+])Cl)=C1\N=CSS1: 49.2 ± 0.8, 29.9 ± 0.7
- CCC(=C=NS)C#CO → CCC(=C=CO)C#[N+][S-]: 32.9 ± 0.6, -18.5 ± 0.6
- CC(C)CC(=O)NC[N+](=O)[O-] → CC(C)/C=C(/[O-])NC[N+](=O)O: 73.8 ± 2.2, 58.6 ± 2.1
- CC#CCNC(=O)CCC#N → CC#CC/N=C(\[O-])CCC#[NH+]: 80.0 ± 0.8, 68.0 ± 0.8
- CC/C(C#CO)=C/PC → CCC(=C=C=O)C=[PH2]C: 21.8 ± 0.7, -3.0 ± 0.6
- O=C(COP(=O)(O)O)NCCO → O=P([O-])(O)OC/C(O)=[NH+]/CCO: 27.7 ± 0.8, 24.7 ± 0.8
- N#CCC1NC(=O)NC1=O → [NH+]#CCC1NC(=O)N=C1[O-]: 72.8 ± 0.7, 69.9 ± 0.7